Calculated reaction energies (gas phase, no zero-point energy; reactants and products apart; closed-shell steps only; ±3 kJ/mol)

Reactions of CC(=C=O)[C@H]1SC=NC[C@@H]1Cl
- CC1=CC(Cl)CN(C=S)C1=O: ΔE = -116 kJ/mol  ([3,3] sigmatropic shift)
- CC(=C=O)C1=CCN=CS1.Cl: ΔE = 46 kJ/mol  (loss of hydrogen chloride)
- C=C1C(=O)[C@H]2NC[C@H](Cl)[C@@H]1S2: ΔE = -40 kJ/mol
- CC(=C=O)/C=C(\Cl)CNC=S: ΔE = 16 kJ/mol


Reactions of NOC1=NCNC1
- [NH-]OC1=[NH+]CNC1: ΔE = 136 kJ/mol  ([1,4] hydrogen shift)
- NN1CNCC1=O: ΔE = -130 kJ/mol  ([1,3] shift of a group)
- C=NCC(=N)ON: ΔE = 36 kJ/mol
- C=NC(C=N)ON: ΔE = 93 kJ/mol
- C=NC/N=C/ON: ΔE = 76 kJ/mol


Reactions of BC#CC(N)(F)C#CCC
- BC#CC(=N)C#CCC.F: ΔE = 26 kJ/mol  (loss of hydrogen fluoride)
- BC#CC(N)=C=C=CC.F: ΔE = 48 kJ/mol  (loss of hydrogen fluoride)
- B/C=C1/C(=C=CC)C1(N)F: ΔE = 54 kJ/mol
- BC#C.CCC#CC(=N)F: ΔE = 59 kJ/mol
- B/C=C1/NC1(F)C#CCC: ΔE = 36 kJ/mol
- BC#CC(=N)F.C#CCC: ΔE = 67 kJ/mol


Reactions of C=C=CC(=S)Br.CC(=O)ONS
- C=C=C=C(Br)SC(C)(O)ONS: ΔE = 79 kJ/mol  (addition)
- CC(O)(CC#CC(=S)Br)ONS: ΔE = 12 kJ/mol  (addition)


Reactions of CSC(C)C(C)=C=N
- C/C=C(/C)C#N.CS: ΔE = -25 kJ/mol  (loss of methanethiol)
- C/C=C(\C)C=N.C=S: ΔE = 71 kJ/mol
- C/C=C(/C)C=N.C=S: ΔE = 76 kJ/mol
- C/C=C(/C)C(=N)SC: ΔE = -56 kJ/mol  ([1,3] shift of a group)
- C=CC(C)=C=N.CS: ΔE = 90 kJ/mol  (loss of methanethiol)
- CS[C@H](C)[C@@]1(C)C=N1: ΔE = 69 kJ/mol


Reactions of CSSC1=CCBO1
- C/C=C1\OBCSS1: ΔE = -7 kJ/mol


Reactions of NC1NN=C(S)O1
- N/C=[NH+]\N=C(/[O-])S: ΔE = -33 kJ/mol  (ring opening)
- NC1NNC(=S)O1: ΔE = -24 kJ/mol  ([1,3] hydrogen shift)
- NC(O)NN=C=S: ΔE = 24 kJ/mol


Reactions of CO[C@](O)(Cl)[C@H](C)CN=O
- COC(=O)C(C)CN=O.Cl: ΔE = -14 kJ/mol  (loss of hydrogen chloride)
- CO/C(O)=C(\C)CN=O.Cl: ΔE = 85 kJ/mol  (loss of hydrogen chloride)
- CC(CN=O)C(=O)Cl.CO: ΔE = 38 kJ/mol  (loss of methanol)
- CO[C@](O)(Cl)[C@H](C)/C=N/O: ΔE = -66 kJ/mol  ([1,3] hydrogen shift)